Computed barriers and reaction energies (gas phase, no zero-point energy; products apart)

C[C:3]1(Br)C(=[CH2:1])[NH:2]1 → C[C:3]1(Br)C(=[NH:2])[CH2:1]1 ([1,3] shift of a group): broken N2–C3; formed C1–C3; energy change -3 ± 1 kcal/mol, barrier 38 ± 2 kcal/mol

C=C1[NH:1][C:2]1(C)[Br:3] → C=C1[N:1]=[C:2]1C.[BrH:3] (loss of hydrogen bromide): broken N1–H4, C2–Br3; formed Br3–H4; energy change 21 ± 1 kcal/mol, barrier 40 ± 1 kcal/mol

C=[C:1]1N[C:2]1(C)Br → C=[C-:1]/[NH+]=[C:2](\C)Br (ring opening): broken C1–C2; energy change 29 ± 1 kcal/mol, barrier 48 ± 1 kcal/mol

C=[C:1]1[NH:2][C:3]1(C)[Br:4] → C=[C:1]([C:3](C)=[NH:2])[Br:4] (rearrangement): broken C1–N2, C3–Br4; formed C1–Br4; energy change -27 ± 1 kcal/mol, barrier 51 ± 1 kcal/mol

C=[C:1]1[NH:2][C:3]1(C)Br → C=[C:1]=[N:2][CH:3](C)Br (rearrangement): broken C1–C3, N2–H4; formed C3–H4; energy change -14 ± 1 kcal/mol, barrier 60 ± 1 kcal/mol

C=[C:1]1[NH:2][C:3]1(C)Br → C=[CH:1]/[N:2]=[C:3](\C)Br (rearrangement): broken C1–C3, N2–H4; formed C1–H4; energy change -21 ± 1 kcal/mol, barrier 69 ± 1 kcal/mol

C[O:3][O:2][CH2:1][B:4](O)O → C[O:3][B:4](O)O.[CH2:1]=[O:2] (loss of formaldehyde): broken C1–B4, O2–O3; formed O3–B4; energy change -71 ± 1 kcal/mol, barrier 27 ± 1 kcal/mol

C[O:3][O:2][CH2:1][B:4](O)O → C[O:3][CH2:1][O:2][B:4](O)O (rearrangement): broken C1–B4, O2–O3; formed C1–O3, O2–B4; energy change -87 ± 1 kcal/mol, barrier 36 ± 1 kcal/mol

C[O:3][O:2][CH2:1][B:4](O)[OH:5] → C[OH:3].O[B:4]=[O:5].[CH2:1]=[O:2] (fragmentation): broken C1–B4, O2–O3, O5–H6; formed O3–H6; energy change -17 ± 1 kcal/mol, barrier 38 ± 1 kcal/mol

OB(O)C[O:1][O:2][CH3:3] → OB(O)C[O:1][CH2:3][OH:2] (rearrangement): broken O1–O2, C3–H4; formed O1–C3, O2–H4; energy change -60 ± 1 kcal/mol, barrier 68 ± 2 kcal/mol

COS[N:1](C)[C@H:2]([C@H](C)N)[OH:3] → CC(N)[CH:2]=[O:3].COS[NH:1]C (fragmentation): broken N1–C2, O3–H4; formed N1–H4; energy change 16 ± 1 kcal/mol, barrier 51 ± 1 kcal/mol